Isomers, calculated energies in kJ/mol (gas phase, no zero-point energy; best shapes found; ±2 kJ/mol)

CC(=N)CC(C)C=N < CC1=NNCC(C)C1 < C=C1CC(C)CNN1
0, 13, 76